Isomers, calculated energies in kJ/mol (gas phase, no zero-point energy; best shapes found; machine-learned potential, ±3 kJ/mol)

| isomer | energy |
|---|---|
| O=C1NCC(NCCl)O1 | 0 |
| O=C(O)NCC/N=C\Cl | 2 |
| O=C(O)NCC/N=C/Cl | 14 |
| O=C(O)NC/C=N/CCl | 19 |
| O=C1NCCN(CCl)O1 | 156 |
| O=C=NCCN(O)CCl | 212 |
| OC1=NCCN(CCl)O1 | 221 |

---

| isomer | energy |
|---|---|
| CC(=O)c1ccnc(C(C)=O)n1 | 0 |
| C=C(O)c1nccc(C(C)=O)n1 | 18 |
| CC(=O)C1=N/C(=C(\C)[O-])[NH+]=C=C1 | 164 |

---

| isomer | energy |
|---|---|
| C=CC1CNC(C)=C(OC)[SiH2]1 | 0 |
| COC1=C(C)NC[C@@H]2[C@@H](C)[Si@H]12 | 46 |
| C=CC[SiH2]/C(OC)=C(/C)N=C | 60 |

---

| isomer | energy |
|---|---|
| CCC(C)(Br)OC=O | 0 |
| CC1(Br)CCOCO1 | 34 |
| CC(=O)CCOCBr | 56 |
| COC(C)(Br)CC=O | 74 |
| C=CC(C)(Br)OCO | 102 |
| C=C(Br)CCOCO | 112 |